Loss of water, calculated barrier and reaction energy (gas phase, electronic energies; products apart; closed-shell steps only; from a machine-learned potential)

barrier, reaction energy in kJ/mol
N#CC[C@@H](O)[C@H](O)CC(F)(F)F → N#CCC(O)/C=C\C(F)(F)F.O: 300 ± 4, 90 ± 4
CS(=O)(=O)[C@@H](O)[C@H](O)COc1ccccc1 → CS(=O)(=O)/C(O)=C\COc1ccccc1.O: 306 ± 5, 63 ± 5
O[C@@H](C[SiH3])[C@@H](O)CCl → O.OC(/C=C/[SiH3])CCl: 311 ± 2, 65 ± 2
CC#C[C@@H](O)[C@@H](O)CF → CC#C/C(O)=C/CF.O: 321 ± 3, 35 ± 3
N#CCCC(O)CO → N#CCC/C=C/O.O: 335 ± 2, 51 ± 2
COCC[C@@H](O)[C@@H](O)CO → COCC/C(O)=C/CO.O: 335 ± 2, 42 ± 2